Loss of hydrogen sulfide, calculated reaction energy (gas phase, no zero-point energy; products apart; closed-shell steps only; ±0.6 kcal/mol)

(reaction energy; kcal/mol)
CC(S)CC(C)(C)C>>C/C=C/C(C)(C)C.S  17.9
CCC(C)(S)CSC>>C/C=C(\C)CSC.S  20.0
C=C(Cl)C(C)(C)S>>C=C(C)C(=C)Cl.S  17.9
CC(F)(S)C(C)(C)Cl>>C=C(F)C(C)(C)Cl.S  22.0
CNC(S)C(=O)O>>C/N=C/C(=O)O.S  14.4
C/C=C(/CS)C(C)(O)S>>C/C=C(/CS)C(C)=O.S  5.2